Computed reactions, easiest found (gas phase, electronic energies; products apart; closed-shell steps only; from a machine-learned potential)

From CCCN(C)SCCO

| product | reaction energy (kcal/mol) | barrier (kcal/mol) |
|---|---|---|
| C=O.[CH2-][SH+]N(C)CCC | 67.6 ± 0.7 | 67.2 ± 0.7 |
| C=CSN(C)CCC.O | 12.9 ± 0.6 | 68.5 ± 0.6 |
| C=CC.CNSCCO | 19.5 ± 0.6 | 78.4 ± 0.6 |
| CCCN(C)SC(C)O | -3.8 ± 0.6 | 102.2 ± 0.7 |

From CC1=NC(C)N1

| product | reaction energy (kcal/mol) | barrier (kcal/mol) |
|---|---|---|
| C/C=N/C(C)=N | -9.7 ± 0.4 | 24.4 ± 0.4 |
| CC#N.CC=N | -2.5 ± 0.4 | 60.4 ± 0.4 |
| C=C1NC(C)N1 | 9.5 ± 0.4 | 78.0 ± 0.4 |

From CCN(C)C(O)/C=C\O

| product | reaction energy (kcal/mol) | barrier (kcal/mol) |
|---|---|---|
| CCNC.O=C/C=C\O | 16.2 ± 0.6 | 30.8 ± 0.6 |
| C/C=N/C.O/C=C/CO | 20.6 ± 0.6 | 63.9 ± 0.7 |
| C=C.CNC(O)/C=C\O | 21.8 ± 0.6 | 72.0 ± 0.6 |

From O=NC1=C2CN2CC1

| product | reaction energy (kcal/mol) | barrier (kcal/mol) |
|---|---|---|
| C1CC2=NOCC2=N1 | -63.3 ± 0.6 | 19.6 ± 2.1 |
| C1CN2CC23ON=C13 | -8.5 ± 0.6 | 20.9 ± 0.7 |

From N#CC1=CNS1

| product | reaction energy (kcal/mol) | barrier (kcal/mol) |
|---|---|---|
| N#CC(=S)C=N | -11.7 ± 0.4 | 25.2 ± 2.0 |

From C[C@H]1CC(=S)[C@H]1Br

| product | reaction energy (kcal/mol) | barrier (kcal/mol) |
|---|---|---|
| CC1CC(S)=C1Br | 2.3 ± 0.5 | 53.1 ± 0.5 |